Partners for COCCC(=O)SC: lowest calculated barriers found (electronic energies, gas phase; reactants and products apart; ±0.8 kcal/mol)

| partner | products | barrier (kcal/mol) | reaction energy (kcal/mol) |
|---|---|---|---|
| performic acid | COCCC(=O)S(C)=O.O=CO | 17.2 | -36.4 |
| formonitrile oxide | COCCC(=O)O/N=C\SC | 20.4 | -32.7 |
| ammonia | COCCC(N)(O)SC | 34.2 | 0.5 |
| hydroxylamine | COCCC(O)(NO)SC | 35.1 | -3.9 |
| 1,3-butadiene | C=CCCO/C(=C\COC)SC | 48.9 | 9.7 |